Lowest calculated barriers found (gas phase, electronic energies; reactants and products apart; machine-learned potential, ±0.7 kcal/mol)

reaction, reaction energy, barrier (kcal/mol)
CC#CCC(=O)F.CCO>>CC#CCC(O)(F)OCC,-10.3,32.6
CC#CCC(=O)F.CCO>>CCO/C(C)=C/CC(=O)F,-33.0,47.7
CC#CCC(=O)F.CCO>>C/C=C(\CC(=O)F)OCC,-31.4,49.4
CC#CCC(=O)F.CCO>>CC#C/C=C(/O)F.CCO,+19.3,50.8
CC#CCC(=O)F.CCO>>CC#CC.CCOC(=O)F,-8.7,72.2
CC#CCC(=O)F.CCO>>CCO/C(C)=C\CC(=O)F,-31.8,79.0
C=P.CC(=O)CC(=O)F>>CPO/C(C)=C/C(=O)F,-30.1,21.5
C=P.CC(=O)CC(=O)F>>C=C(CC(=O)F)OPC,-23.6,24.7
C=P.CC(=O)CC(=O)F>>CPO/C(F)=C\C(C)=O,-15.5,25.5
C=P.CC(=O)CC(=O)F>>CC(=O)CC(=O)CPF,-36.8,35.6
C=P.CC(=O)CC(=O)F>>CC(=O)CC1(F)CPO1,-20.3,41.0